Lowest calculated barriers found (gas phase, electronic energies; products apart; machine-learned potential)

Reactions of C=C([C@H](Cl)C(=S)Br)[C@H](C)Cl

| product | barrier (kJ/mol) | reaction energy (kJ/mol) |
|---|---|---|
| Br.C=C(C(Cl)=C=S)C(C)Cl | 181 ± 3 | 88 ± 3 |
| C/C(Cl)=C1/CS[C@H](Br)[C@H]1Cl | 228 ± 9 | -83 ± 3 |
| C=CC(=C)C(Cl)C(=S)Br.Cl | 229 ± 3 | 75 ± 3 |
| C=C(/C(Cl)=C(/S)Br)C(C)Cl | 270 ± 3 | 10 ± 3 |
| Br.C=C1[C@H](Cl)C(=S)C[C@@H]1Cl | 272 ± 3 | 17 ± 3 |